Isomers, calculated energies in eV (gas phase, no zero-point energy; best shapes found; machine-learned potential)

C[C@H]1[SiH2]N1[C@@]1(C)CSNO1  0.00
C/C([SiH3])=N\C1(C)CSNO1  0.04 ± 0.03
C=C(CSNO)/N=C(\C)[SiH3]  0.50 ± 0.03

CC=C=C(F)C=O  0.00
CC(F)C#CC=O  0.07 ± 0.02
CC(F)=C=C=CO  0.63 ± 0.02
OC=C=C1CC1F  1.29 ± 0.02

O=C1N=CCCC1=S  0.00
S=C1CC2CN=C1O2  2.57 ± 0.02
SC1=C2N=CC(C1)O2  3.14 ± 0.02
SC1=CC2CN=C1O2  3.35 ± 0.03

CO[C@]1(O)C=C[C@H](O)C1  0.00
COC(=O)C[C@H]1O[C@H]1C  0.00
CO[C@@]1(O)C[C@H]2O[C@H]2C1  0.49 ± 0.02

CC(=S)N(C)SNCO  0.00
CNSNCOC(C)=S  0.17 ± 0.03
CN1SNCOC1(C)S  0.24 ± 0.03

CC1(F)ONCC(O)=C1N  0.00
C/C(F)=C(/N)C(O)CN=O  1.12 ± 0.03
C[C@]1(F)O[N-]C[C@H](O)C1=[NH2+]  2.56 ± 0.09

C/C=C\C(N)=C\CCC  0.00
CC[C@H]1[C@@H]2C[C@@H](C2)[C@@H]1N  0.02 ± 0.03
C/C=C\C(N)C1CCC1  0.52 ± 0.03
C/C=[C-]\C([NH3+])C1CCC1  3.58 ± 0.03

C[C@@H]1CO[C@@H](C(=O)F)C1  0.00
CO[C@]1(C(=O)F)C[C@@H]1C  0.98 ± 0.03
C=C(C)/C(OC)=C(\O)F  1.82 ± 0.03
C=CC/C(OC)=C(/O)F  1.88 ± 0.03

CCCC1OSN=C1C#N  0.00
CCCC1=NSOC1C#N  0.07 ± 0.09
CCCC(C#N)(C=O)N=S  0.87 ± 0.09
CCCC(=C=NS#N)C=O  1.70 ± 0.09

CC1=CCP1[SiH](C)F  0.00
CC1=C(F)CP[SiH]1C  1.12 ± 0.02
C=C1[C@@H](F)CP[Si@@H]1C  1.45 ± 0.02
C[Si@H]1P2C[C@H](F)[C@]12C  1.94 ± 0.02
C=P[SiH](C)/C(C)=C/F  2.22 ± 0.02